Lowest calculated barriers found (gas phase, electronic energies; products apart)

Cl[C@@H]1CCN2C[C@H]1O2

| product | reaction energy (kcal/mol) | barrier (kcal/mol) | kind |
|---|---|---|---|
| C=NCCC(Cl)C=O | -34.0 ± 0.6 | 32.5 ± 2.1 |  |
| C[C@H]1ON=CC[C@H]1Cl | -19.7 ± 0.6 | 56.6 ± 2.1 |  |
| C1=CC2CN(C1)O2.Cl | 22.6 ± 0.6 | 58.3 ± 0.6 | loss of hydrogen chloride |